Easiest reactions found, calculated (electronic energies, gas phase; relative to separate molecules; ±0.8 kcal/mol)

# C#CCC=N.C=CC(=C)OC
1. C#CCC1CC(OC)=CCN1; Ea = 24.3 kcal/mol   reaction energy -32.9 kcal/mol  ([4+2] cycloaddition)
2. C=CC(C)(C=C=CC=N)OC; Ea = 35.8 kcal/mol   reaction energy -19.9 kcal/mol  (addition)
3. C#C/C=C\NCCC(=C)OC; Ea = 37.2 kcal/mol   reaction energy -21.4 kcal/mol  (addition)

# C=CC(=C)OC.N=CCCO
1. COC1=CCNC(CCO)C1; Ea = 29.0 kcal/mol   reaction energy -26.5 kcal/mol  ([4+2] cycloaddition)